Calculated barriers for different R in [R]C(O)=CC(=O)CCOC ([1,5] hydrogen shift) (electronic energies, gas phase; lowest routes found; from a machine-learned potential, ±3 kJ/mol)

R = 4-pyridyl: COCCC(=O)/C=C(\O)c1ccncc1 → COCC/C(O)=C/C(=O)c1ccncc1

| R | barrier relative to R = H (kJ/mol) | reaction energy (kJ/mol) |
|---|---|---|
| hydroxymethyl | -10 | -13 |
| fluoromethyl | -8 | -2 |
| H | 0 | 2 |
| 4-pyridyl | 1 | 0 |
| chloromethyl | 9 | 5 |
(R = H: 20 kJ/mol)